Calculated reactions (gas phase, no zero-point energy; relative to the pair in contact)

reaction, barrier (eV)
C[Si](C)(C)CN=C=O.[Br-] -> C[Si](C)(C)CBr.N#C[O-] | 1.24 ± 0.03
O=C=NCc1ccco1.[Br-] -> BrCc1ccco1.N#C[O-] | 1.30 ± 0.03
O=C=NCc1ccco1.[Br-] -> O=C1N=C[C@H]2OC=C[C@@H]12.[Br-] | 2.84 ± 0.04
CN=C=O.[Br-] -> CBr.N#C[O-] | 1.21 ± 0.02
O=C=NCCCl.[Br-] -> O=C=NCCBr.[Cl-] | 0.89 ± 0.02
O=C=NCCCl.[Br-] -> ClCCBr.N#C[O-] | 1.54 ± 0.02
O=C=NCCCl.[Br-] -> C=CN=C=O.Cl.[Br-] | 2.02 ± 0.02